Addition, calculated reaction energy (gas phase, electronic energies; relative to separate molecules; closed-shell steps only; ±0.8 kcal/mol)

reaction energy in kcal/mol
C=COCN=C.CC(O)NS | C=NCO[C@@H](C)N(S)[C@@H](C)O | -20.9
FCC1=COC1.Oc1ccco1 | O[C@@H]1C=C[C@@H](C2=C(CF)CO2)O1 | -13.1
C#CC(Cl)CC.FC1=CCOC1 | C=C([C@@H](Cl)CC)[C@]1(F)C=COC1 | -48.3
C/C(=C/N)CBr.C=C=C(N)OC | C=C[C@@](N)(OC)[C@H](N)C(=C)CBr | -28.1
CC1=NCC=C1.CCCSN | CCCSNC1CCN=C1C | -12.6
NC(F)CBr.S=C=C1C=CS1 | F[C@@H](CBr)N[C@@H]1C=C(C=S)S1 | -26.0
C/N=N/C(=O)Cl.C=NC(=O)O | C/N=[N+](\C/N=C(\[O-])O)C(=O)Cl | 13.7
C/N=N/C(=O)Cl.C=NC(=O)O | C=NC(=O)OC(O)(Cl)/N=N/C | -3.7
N/C(Cl)=C(\F)Cl.OPCCS | N[C@@](Cl)(SCCPO)[C@@H](F)Cl | -25.0
CC(N)CF.NC1=NCS[C]1 | C[C@@H](CF)N[C@H]1SCN=C1N | -54.2